Isomers, calculated energies in kJ/mol (gas phase, no zero-point energy; best shapes found)

| isomer | energy |
|---|---|
| CC(CBr)C(=O)/C=C/O | 0 |
| CC(CBr)/C(O)=C\C=O | 5 ± 3 |
| CC(CBr)C(O)=C=CO | 109 ± 3 |

---

| isomer | energy |
|---|---|
| N=C1C=CN(P)C1 | 0 |
| C=NC(P)CC#N | 37 ± 2 |
| CN1[C@H](P)[C@H]1C#N | 102 ± 2 |
| C=NC(P)C=C=N | 150 ± 2 |
| C#CNC/N=C/P | 216 ± 2 |

---

| isomer | energy |
|---|---|
| N#CC[SiH2]Cl | 0 |
| C=C=N[SiH2]Cl | 40 ± 2 |
| N=C=C[SiH2]Cl | 82 ± 1 |
| [NH+]#CC[SiH-]Cl | 230 ± 2 |

---

| isomer | energy |
|---|---|
| C=C=NC(=C=O)C(C)(F)CN | 0 |
| C#C/N=C1\[C@H](O)NC[C@@]1(C)F | 2 ± 3 |
| C=C=N[C@]1(C=O)C[C@]1(F)CN | 28 ± 3 |
| C#C/N=C(\C=O)C(C)(F)CN | 36 ± 3 |
| C[C@](F)(CN)[C@@H]1N=C=CC1=O | 92 ± 4 |
| CC(F)(CN)C1=COC=C=N1 | 112 ± 3 |

---

| isomer | energy |
|---|---|
| C=CC#C/C=N\C | 0 |
| CC=C=C1C=NC1 | 26 ± 2 |
| C=NC=C=C=CC | 38 ± 2 |
| CC1C#CC=NC1 | 86 ± 2 |

---

| isomer | energy |
|---|---|
| C=C(F)C(=O)NCC | 0 |
| C=C(F)C(=N)OCC | 67 ± 2 |
| CCOC1=C(F)CN1 | 209 ± 2 |